Lowest calculated barriers found (gas phase, no zero-point energy; products apart, ions in contact)

{"reactant": "NON1CCCC(Cl)=N1", "reactions_kcal_mol": [{"product": "ClC1=[N+]=NCCC1.N[O-]", "reaction_energy": 22.3, "barrier": 26.5, "error": 2.1, "type": "dissociation"}, {"product": "ClC1CCCN=N1.N=O", "reaction_energy": 11.9, "barrier": 39.0, "error": 0.7}]}